Computed reactions and their energies (gas phase, electronic energies; relative to separate molecules; products apart, ions in contact; closed-shell steps only; ±3 kJ/mol)

C=CN(C)C.CP(C)[CH2:1]C(Cl)=[O:2]>>C=CN(C)C.CP(C)/[CH:1]=C(/Cl)[OH:2]
broken C1-H3; formed O2-H3
ΔE = 69 kJ/mol

CN(C)[CH:4]=[CH2:3].CP(C)C[C:1](=O)[Cl:2]>>CN(C)[CH:4]([C:1](=O)CP(C)C)[CH2:3][Cl:2]
broken C1-Cl2; formed C1-C4, Cl2-C3
ΔE = -44 kJ/mol

CN(C)[CH:6]=[CH2:5].C[P:4](C)[CH2:1][C:2](Cl)=[O:3]>>CN(C)[C@H:6]1[CH2:1][C@:2](Cl)([P:4](C)C)[O:3][CH2:5]1
broken C1-P4; formed C1-C6, C2-P4, O3-C5
ΔE = -37 kJ/mol

CN(C)C=[CH2:4].CP(C[C:1](=O)[Cl:2])[CH3:3]>>C[N+](C)=C[CH2:4][CH2:3]P(C)C[CH:1]=O.[Cl-:2]
broken C1-Cl2, C3-H5; formed C1-H5, C3-C4
ΔE = 11 kJ/mol

C1=NC([C:2]#[CH:1])C1.CC(O)(CF)[CH3:3]>>C[C@@](O)(CF)[CH2:3][C:2]([C@@H]1CC=N1)=[CH2:1]
broken C3-H4; formed C1-H4, C2-C3
ΔE = -170 kJ/mol

C[NH2:3].O=C(O)C[C:1](=O)[Cl:2]>>C[NH:3][C:1](=O)CC(=O)O.[ClH:2]
broken C1-Cl2, N3-H4; formed C1-N3, Cl2-H4
ΔE = -82 kJ/mol

C[NH2:3].O=C(O)C[C:1](Cl)=[O:2]>>C[NH:3][C:1](Cl)(CC(=O)O)[OH:2]
broken N3-H4; formed C1-N3, O2-H4
ΔE = -66 kJ/mol

C[NH2:3].O=C(Cl)C[C:1](=O)[OH:2]>>C[NH:3][C:1](=O)CC(=O)Cl.[OH2:2]
broken C1-O2, N3-H4; formed C1-N3, O2-H4
ΔE = -37 kJ/mol

C[NH2:3].O=C(O)[CH2:1][C:2](=O)Cl>>C[NH:3][C:2](=O)Cl.O=C(O)[CH3:1]
broken C1-C2, N3-H4; formed C1-H4, C2-N3
ΔE = -71 kJ/mol

CC(C)[C@]1(O)CN([CH3:1])[NH:2][C@@H]1C>>CC(C)[C@]1(O)CN([CH2-:1])[NH2+:2][C@@H]1C
broken C1-H3; formed N2-H3
ΔE = 262 kJ/mol

CC(C)[C@@:1]1([OH:2])[C@@H](C)NN(C)[CH2:3]1>>CC(C)[C:1](C(C)NN(C)[CH3:3])=[O:2]
broken C1-C3, O2-H4; formed C3-H4
ΔE = 19 kJ/mol

C[C@H]1NN(C)C[C@@:3]1(O)[CH:2](C)[CH3:1]>>C[C@H]1NN(C)C[C@@H:3]1O.C[CH:2]=[CH2:1]
broken C1-H4, C2-C3; formed C3-H4
ΔE = 109 kJ/mol